[R]C(=O)CCC(=O)Cl: calculated barriers against R (electronic energies, gas phase; lowest routes found; ±0.6 kcal/mol)

R = formyl: O=CC(=O)CCC(=O)Cl → O=CC1(O)CC=C(Cl)O1

barrier, reaction energy (kcal/mol)
R = methyl, 46.3, 17.3
R = H, 50.2, 14.8
R = formyl, 50.9, 14.0
R = hydroxy, 52.0, 29.4
R = difluoromethyl, 50.9, 12.5